Isomers by computed energy, kcal/mol (gas phase, no zero-point energy; best shapes found; ±0.7 kcal/mol)

| isomer | energy |
|---|---|
| CO[C@H]1[C@@H](C)[C]N[C@]1(C)Cl | 0.0 |
| COC[C@]1(Cl)C[C@H](C)[C]N1 | 0.5 |
| CC#CNC(C)(Cl)COC | 0.9 |

| isomer | energy |
|---|---|
| C=C(C)C(N)(N)F | 0.0 |
| CC1(C)NC1(N)F | 12.7 |
| C[C@]1(N)C[C@@]1(N)F | 15.8 |

| isomer | energy |
|---|---|
| C=CC(C)N1COCC1=O | 0.0 |
| CC1(N2COCC2=O)CC1 | 3.9 |
| C/C1=N/COCC(=O)CC1 | 4.3 |
| C=C(C)COC1=NCOC1 | 12.7 |

| isomer | energy |
|---|---|
| CCC1=NCNCC1(N)S | 0.0 |
| C/C=C1\NCNCC1(N)S | 6.2 |
| CC[C@]12NCNC[C@@]1(S)N2 | 14.1 |
| CCC1=NCNCC1([NH3+])[S-] | 16.4 |

| isomer | energy |
|---|---|
| CC(C)C#[N+][O-] | 0.0 |
| CC1C/C1=N\O | 14.2 |
| [C-]#[N+]OC(C)C | 20.4 |

| isomer | energy |
|---|---|
| Fc1nccs1 | 0.0 |
| F[C@]12S[C@@H]3[C@@H]1N32 | 79.7 |
| FC(=S)N1C=C1 | 83.2 |